Calculated reactions, lowest barriers found (electronic energies, gas phase; reactants and products apart; machine-learned potential)

reactant: CCC(C)(N)CC(O)=S
product: CCC(C)(N)CC(=O)S
reaction energy: -0.3 ± 0.6 kcal/mol
barrier: 32.3 ± 0.6 kcal/mol

reactant: CCC(C)(N)CC(O)=S
product: CCC(C)(N)/C=C(\O)S
reaction energy: 11.8 ± 0.6 kcal/mol
barrier: 57.0 ± 0.6 kcal/mol

reactant: CCC(C)(N)CC(O)=S
product: C[C@]1(N)CC[C@@](O)(S)C1
reaction energy: 2.3 ± 0.6 kcal/mol
barrier: 80.2 ± 0.6 kcal/mol

reactant: CCC(C)(N)CC(O)=S
product: CCC(C)(C)N.O=C=S
reaction energy: -6.5 ± 0.6 kcal/mol
barrier: 82.6 ± 0.6 kcal/mol

reactant: C=C1[C@H]2[C@@H](CN1C)N2C
product: C=NC1C=C(C)N(C)C1
reaction energy: -14.3 ± 0.6 kcal/mol
barrier: 45.9 ± 0.7 kcal/mol

reactant: C=C1[C@H]2[C@@H](CN1C)N2C
product: C=NC1CC(=C)N(C)C1
reaction energy: -15.4 ± 0.6 kcal/mol
barrier: 65.5 ± 0.6 kcal/mol

reactant: C=C1[C@H]2[C@@H](CN1C)N2C
product: C=NC1CCN(C)C1=C
reaction energy: -14.8 ± 0.6 kcal/mol
barrier: 70.9 ± 0.6 kcal/mol

reactant: O=CCN=O
product: C=CON=O
reaction energy: 10.4 ± 0.3 kcal/mol
barrier: 27.0 ± 0.4 kcal/mol

reactant: O=CCN=O
product: C=NOC=O
reaction energy: -22.3 ± 0.3 kcal/mol
barrier: 49.8 ± 0.3 kcal/mol

reactant: O=CCN=O
product: C=C=O.N=O
reaction energy: 20.6 ± 0.3 kcal/mol
barrier: 50.8 ± 2.1 kcal/mol

reactant: O=CCN=O
product: O=C/C=N\O
reaction energy: -16.5 ± 0.3 kcal/mol
barrier: 52.5 ± 0.4 kcal/mol

reactant: O=CCN=O
product: O=N/C=C\O
reaction energy: -3.8 ± 0.4 kcal/mol
barrier: 59.1 ± 0.3 kcal/mol

reactant: O=CCN=O
product: O=N/C=C/O
reaction energy: -1.7 ± 0.3 kcal/mol
barrier: 60.1 ± 0.3 kcal/mol

reactant: C=CNC(C)=N.O=C1CCCN1
product: C=CNC(C)(N)OC1=NCCC1
reaction energy: 5.0 ± 0.8 kcal/mol
barrier: 22.4 ± 0.9 kcal/mol

reactant: C=CNC(C)=N.O=C1CCCN1
product: CC(=N)/N=C/CC1(O)CCCN1
reaction energy: 3.6 ± 0.8 kcal/mol
barrier: 33.4 ± 0.8 kcal/mol